[R]C1C=CC=CC=C1 ([1,7] hydrogen shift): calculated barriers for 6 substituents R (gas phase, no zero-point energy; closed-shell steps only; lowest routes found)

R = trifluoromethyl: FC(F)(F)C1C=CC=CC=C1 → FC(F)(F)C1=CC=CC=CC1

R,barrier / kcal/mol,reaction energy / kcal/mol
isopropenyl,68.5 ± 2.0,-6.8 ± 0.4
cyclopropyl,71.3 ± 2.0,-2.7 ± 0.4
methyl,70.2 ± 2.0,-1.9 ± 0.3
trifluoromethyl,73.3 ± 2.1,+0.3 ± 0.8
methylthio,70.2 ± 2.1,-2.9 ± 0.6
methoxy,75.0 ± 2.1,-6.7 ± 0.4